Calculated reactions (gas phase, electronic energies; relative to separate molecules; closed-shell steps only; from a machine-learned potential)

reaction, barrier (kcal/mol)
CC(N)=C=C=C(C)S>>CC(=S)C=C=C(C)N  46.9 ± 0.6
CC(N)=C=C=C(C)S>>CC1=C(/C=C(\C)N)S1  48.0 ± 0.6
CC(N)=C=C=C(C)S>>CC(=N)C=C=C(C)S  49.8 ± 0.6
CC(N)=C=C=C(C)S>>C=C(S)C#CC(C)N  64.1 ± 0.6
C=C(N)O/C(=C\N)C(=O)CC>>CC/C(O)=C(\C=N)OC(C)=N  41.9 ± 0.8
C=C(N)O/C(=C\N)C(=O)CC>>C=CN.CCC(=O)C(=O)C=N  68.9 ± 2.1
C=C(N)O/C(=C\N)C(=O)CC>>CCC(=O)/C(=C/N)OC(C)=N  76.7 ± 0.8
CCC(=N)C(F)C=N>>CCC#N.N/C=C/F  43.2 ± 0.6
CCC(=N)C(F)C=N>>C#N.CC/C(N)=C\F  43.3 ± 0.6
CCC(=N)C(F)C=N>>C/C=C(\N)C(F)C=N  72.6 ± 0.6
CCC(=N)C(F)C=N>>CC=C=N.N/C=C\F  74.7 ± 0.6
CCC(=N)C(F)C=N>>CCC(=N)C=C=N.F  81.4 ± 0.6
CCC(=N)C(F)C=N>>CCC1=N[C@@H](N)[C@@H]1F  85.6 ± 0.6
CCC(=N)C(F)C=N>>CCC#N.N=CCF  96.3 ± 0.7
CCC(=N)C(F)C=N>>CC.N#CC(F)C=N  104.2 ± 0.6
CC1=CN[C@@H]([C@@H](C)F)[C@@]1(O)Br>>Br.CC1=CN[C@@H]([C@@H](C)F)C1=O  7.0 ± 0.8
CC1=CN[C@@H]([C@@H](C)F)[C@@]1(O)Br>>C[C@@H](F)[C@@H]1[NH+]=C[C@H](C)[C@]1([O-])Br  54.2 ± 0.8
CC1=CN[C@@H]([C@@H](C)F)[C@@]1(O)Br>>Cc1c[nH]c(C(C)F)c1Br.O  59.9 ± 0.8
CC(=O)C1(C)N=CC1=O>>CC(=O)/C(C)=N\C=C=O  25.4 ± 0.6
CC(=O)C1(C)N=CC1=O>>Cc1ncc(=O)oc1C  26.3 ± 0.6
CC(=O)C1(C)N=CC1=O>>C=C1O[C@@H]2N[C@@]1(C)C2=O  53.6 ± 0.6
CC(=O)C1(C)N=CC1=O>>C=C(O)C1(C)N=CC1=O  71.1 ± 0.7
CC(=O)C1(C)N=CC1=O>>C=C=O.CC1=NCC1=O  71.6 ± 0.6
CC(=O)C1(C)N=CC1=O>>CC(=O)OC1=CN=C1C  73.1 ± 0.7
CN[C@@H]1[C@@H]2C=C(C)O[C@@H]21>>C/N=C/[C@@H]1C=C[C@@H](C)O1  35.4 ± 0.7
CN[C@@H]1[C@@H]2C=C(C)O[C@@H]21>>CN/C=C\C=C/C(C)=O  38.8 ± 0.6
CN[C@@H]1[C@@H]2C=C(C)O[C@@H]21>>C/N=C/C1C=C(C)[OH+][CH-]1  71.5 ± 0.6
CON1CC1C.N1=C(C2=NN2)N1>>CON(C)C(C)N1N=C1C1=NN1  56.5 ± 0.9
CN1NC=CSC1=C=O>>C/N=C1/SC(C=N)C1=O  20.8 ± 0.7
CN1NC=CSC1=C=O>>CC(=O)C1=NNC=CS1  53.2 ± 0.6
CN1NC=CSC1=C=O>>C/N=N/C=C\SC#CO  55.3 ± 0.7
C/C(=C/N)SN.C=CC1C=C1>>CC(C=N)(CCC1C=C1)SN  34.0 ± 0.8
C/C(=C/N)SN.C=CC1C=C1>>C[C@@H](C1C=C1)[C@@](C)(C=N)SN  38.4 ± 0.8
Clc1ccc([C@H]2[C@@H]3CCC[C@@H]32)cc1>>Clc1ccc(CC2=CCCC2)cc1  65.7 ± 2.2
COCC(Cl)Cl>>CO/C=C\Cl.Cl  61.0 ± 0.4
COCC(Cl)Cl>>CO/C=C/Cl.Cl  61.8 ± 0.4
COCC(Cl)Cl>>COC(Cl)CCl  65.4 ± 0.5
COCC(Cl)Cl>>C=C(Cl)Cl.CO  71.6 ± 0.4
COCC(Cl)Cl>>C.O=CC(Cl)Cl  89.8 ± 2.0
COCC(Cl)Cl>>C=CCl.COCl  90.5 ± 2.0
COCC(Cl)Cl>>C=[O+][CH2-].ClCCl  94.0 ± 0.5
COCC(Cl)Cl>>COC=C(Cl)Cl.[H][H]  111.6 ± 0.4
CCC(C)(C)/C(C)=C(/C)S>>CCC(C)(C)C(C)C(C)=S  50.9 ± 0.7
CCC(C)(C)/C(C)=C(/C)S>>CC.CC(=S)C(C)=C(C)C  58.4 ± 0.7
CCC(C)(C)/C(C)=C(/C)S>>C.CC/C(C)=C(/C)C(C)=S  60.0 ± 0.7
CCC(C)(C)/C(C)=C(/C)S>>CCC(C)(C)C(S)=C(C)C  100.9 ± 0.7